Calculated reactions, lowest barriers found (gas phase, electronic energies; relative to separate molecules; products apart, ions in contact; closed-shell steps only)

Start: CCSC(CC(N)Br)=C(C)C
→ CCSC(CC=[NH2+])=C(C)C.[Br-]: reaction energy 43 ± 3 kJ/mol, activation energy 87 ± 3 kJ/mol  (dissociation)
Start: C=C(Cl)C#N.CC#CC(=N)N
→ C=C=C(C(=N)N)C(=N)C(=C)Cl: reaction energy -46 ± 3 kJ/mol, activation energy 171 ± 3 kJ/mol  (addition)
→ C=C(Cl)C(C)=C=C(N)NC#N: reaction energy -41 ± 3 kJ/mol, activation energy 336 ± 9 kJ/mol
Start: CC1=C(F)C=CO1.CC1CC2=NNN=C21
→ C[C@H]1CC2=NN([C@@]3(C)OCC=C3F)N=C21: reaction energy -29 ± 4 kJ/mol, activation energy 185 ± 4 kJ/mol  (addition)
→ C[C@H]1CC2=NN([C@H]3C=C(F)[C@H](C)O3)N=C21: reaction energy -33 ± 4 kJ/mol, activation energy 211 ± 4 kJ/mol  (addition)
Start: CCn1[nH]nnc1=O.COCC(=S)Cl
→ CCn1c(=O)nnn1C(S)(Cl)COC: reaction energy -60 ± 4 kJ/mol, activation energy 122 ± 4 kJ/mol  (addition)
Start: C=C(C)C(=C)C(C)NF
→ C=C(C)C(=C)C(C)=N.F: reaction energy -155 ± 3 kJ/mol, activation energy 198 ± 3 kJ/mol  (loss of hydrogen fluoride)
→ C=C(C)C(=C)/N=C/C.F: reaction energy -150 ± 3 kJ/mol, activation energy 202 ± 3 kJ/mol  (loss of hydrogen fluoride)
→ C=C(C)[C@]1(C)[C@@H](C)N1F: reaction energy 29 ± 3 kJ/mol, activation energy 246 ± 3 kJ/mol
→ C=C(C)C(=C)F.CC=N: reaction energy -114 ± 3 kJ/mol, activation energy 259 ± 9 kJ/mol
→ C=C1[C@H](C)CN(F)[C@@H]1C: reaction energy -55 ± 3 kJ/mol, activation energy 292 ± 3 kJ/mol
→ C/C=N/F.C=CC(=C)C: reaction energy 43 ± 3 kJ/mol, activation energy 410 ± 3 kJ/mol
→ C/C=N\F.C=CC(=C)C: reaction energy 45 ± 3 kJ/mol, activation energy 412 ± 3 kJ/mol
Start: CC(=N)CCO.S=C=NC1=CC1
→ C/C(CCO)=[NH+]/C([S-])=N\C1=CC1: reaction energy 41 ± 4 kJ/mol, activation energy 63 ± 4 kJ/mol  (addition)
→ C=C(CCO)N/C(S)=N\C1=CC1: reaction energy 3 ± 4 kJ/mol, activation energy 158 ± 4 kJ/mol  (addition)
→ N=C(CCO)CC1C/C1=N/C=S: reaction energy -80 ± 4 kJ/mol, activation energy 294 ± 9 kJ/mol  (addition)
Start: COC(C)(CCl)C(C)C
→ C/C(=C\Cl)C(C)C.CO: reaction energy 62 ± 3 kJ/mol, activation energy 272 ± 3 kJ/mol  (loss of methanol)
→ C=C(CCl)C(C)C.CO: reaction energy 70 ± 3 kJ/mol, activation energy 276 ± 3 kJ/mol  (loss of methanol)
→ C/C(=C/Cl)C(C)C.CO: reaction energy 64 ± 3 kJ/mol, activation energy 290 ± 3 kJ/mol  (loss of methanol)
→ CO[C@]1(C)CC[C@H]1C.Cl: reaction energy 75 ± 3 kJ/mol, activation energy 350 ± 3 kJ/mol  (loss of hydrogen chloride)
→ C.C=CC.CC(=O)CCl: reaction energy 86 ± 3 kJ/mol, activation energy 403 ± 3 kJ/mol
→ C.CO/C(=C\Cl)C(C)C: reaction energy 85 ± 3 kJ/mol, activation energy 482 ± 3 kJ/mol  (loss of methane)
Start: NC1=C=COC2NC=C12
→ N=CC1=COC=C=C1N: reaction energy -146 ± 3 kJ/mol, activation energy 37 ± 3 kJ/mol  (ring opening)
→ N=C1C=COC2NC=C12: reaction energy -173 ± 3 kJ/mol, activation energy 127 ± 3 kJ/mol  ([1,3] hydrogen shift)
→ NC1=C2CO[C@H]3N=C[C@@]123: reaction energy 13 ± 3 kJ/mol, activation energy 172 ± 3 kJ/mol
→ NC1=C(C=O)C2NC=C12: reaction energy -62 ± 3 kJ/mol, activation energy 190 ± 3 kJ/mol  ([3,3] sigmatropic shift)
→ NC1=C=CO[C@H]2N3C[C@]123: reaction energy 54 ± 3 kJ/mol, activation energy 287 ± 9 kJ/mol